Reactions found by calculation (gas phase, no zero-point energy; products apart)

CC[C@@H](F)[S:1][C@H:2](C)[NH2:3]>>CCC(F)[SH:1].C[CH:2]=[NH:3]
broken S1–C2, N3–H4; formed S1–H4
Ea = 1.78 ± 0.02 eV, energy change 0.88 ± 0.02 eV

C[C@H](N)S[C@@H:2]([CH2:1]C)[F:3]>>CC(N)S/[CH:2]=[CH:1]\C.[FH:3]
broken C1–H4, C2–F3; formed F3–H4
Ea = 2.49 ± 0.02 eV, energy change 0.60 ± 0.02 eV

C[C@H](N)[S:3][C@H:2](F)[CH2:1]C>>C/[CH:1]=[CH:2]/F.CC(N)[SH:3]
broken C1–H4, C2–S3; formed S3–H4
Ea = 3.31 ± 0.03 eV, energy change 1.12 ± 0.02 eV

CC[C@@H](F)S[C@H:1]([CH3:2])[NH2:3]>>CCC(F)S[CH:1]=[CH2:2].[NH3:3]
broken C1–N3, C2–H4; formed N3–H4
Ea = 3.34 ± 0.02 eV, energy change 0.83 ± 0.02 eV

CC[C@@H](F)S[C@H:1]([CH3:2])[NH2:3]>>CCC(F)S[CH:1]=[NH:3].[CH4:2]
broken C1–C2, N3–H4; formed C2–H4
Ea = 3.74 ± 0.09 eV, energy change 0.79 ± 0.02 eV